Calculated reactions and barriers (gas phase, no zero-point energy; products apart; closed-shell steps only; machine-learned potential)

C/[C:3](=N/[CH3:4])O[N:2]=[CH2:1]>>C[C:3]1(N=[CH2:4])O[N:2]1[CH3:1]
broken C4-H5; formed C1-H5, N2-C3
Ea = 2.13 ± 0.02 eV; ΔE = 0.66 ± 0.02 eV

C/[C:3](=N/[CH3:4])O[N:2]=[CH2:1]>>C[C:3]1(N=[CH2:4])O[NH:2][CH2:1]1
broken C4-H5; formed C1-C3, N2-H5
Ea = 2.98 ± 0.09 eV; ΔE = 0.72 ± 0.02 eV

C/N=[C:3](\[O:2]N=[CH2:1])[CH3:4]>>CN=[C:3]=[CH2:4].N([CH3:1])=[O:2]
broken O2-C3, C4-H5; formed C1-H5
Ea = 3.44 ± 0.02 eV; ΔE = 1.96 ± 0.02 eV

C[C@@H:1]([NH2:2])[O:3]C[C@H]1CS1>>C1SC1C[OH:3].C[CH:1]=[NH:2]
broken C1-O3, N2-H4; formed O3-H4
Ea = 2.49 ± 0.02 eV; ΔE = 0.60 ± 0.02 eV

C[C@@H](N)OC[C@H:1]1[CH2:2][S:3]1>>CC(N)OC/[CH:1]=[CH:2]/[SH:3]
broken C1-S3, C2-H4; formed S3-H4
Ea = 2.52 ± 0.09 eV; ΔE = 0.13 ± 0.02 eV

C[C@@H](N)OC[C@H:1]1[CH2:2][S:3]1>>CC(N)OC/[CH:1]=[CH:2]\[SH:3]
broken C1-S3, C2-H4; formed S3-H4
Ea = 2.78 ± 0.09 eV; ΔE = 0.13 ± 0.02 eV

CCC(/C=[N:1]/CC)=[CH:2]/[S:3][NH2:4]>>CCC1=C[N:1](CC)[S:3][CH:2]1[NH2:4]
broken S3-N4; formed N1-S3, C2-N4
Ea = 2.16 ± 0.03 eV; ΔE = -0.20 ± 0.03 eV